Easiest reactions found, calculated (gas phase, no zero-point energy; products apart; ±0.4 kcal/mol)

C=NC(C)(N)[SiH3]
→ CN1[SiH2]C1(C)N: Ea = 52.9 kcal/mol, energy change -1.5 kcal/mol
→ C=[NH+]C(C)(N)[SiH2-]: Ea = 56.1 kcal/mol, energy change 41.1 kcal/mol
→ C.C=NC(=N)[SiH3]: Ea = 102.1 kcal/mol, energy change 14.2 kcal/mol